Easiest reactions found, calculated (gas phase, electronic energies; relative to separate molecules; products apart, ions in contact; closed-shell steps only)

C=C/C=C/OC.Sc1ccco1
* CO/C=C/[C@@H]1C[C@@H]2C=C[C@@]1(S)O2, barrier 25.4 ± 0.8 kcal/mol, reaction energy -8.8 ± 0.8 kcal/mol  ([4+2] cycloaddition)
* C=C[C@@H]1[C@@H](OC)[C@@H]2C=C[C@@]1(S)O2, barrier 29.2 ± 0.8 kcal/mol, reaction energy -6.2 ± 0.8 kcal/mol  ([4+2] cycloaddition)
* CO[C@@H]1C=CC[C@H]2C=C(S)O[C@H]21, barrier 31.6 ± 0.8 kcal/mol, reaction energy -22.5 ± 0.8 kcal/mol  ([4+2] cycloaddition)
* CO/C=C/C(C)Sc1ccco1, barrier 32.3 ± 2.2 kcal/mol, reaction energy -23.0 ± 0.8 kcal/mol  (addition)
* C/C=C/C(OC)Sc1ccco1, barrier 33.1 ± 0.8 kcal/mol, reaction energy -20.4 ± 0.8 kcal/mol  (addition)
C[Si](C)(C)c1ccco1.O=CO
* C[Si](C)(C)C1(OC=O)CC=CO1, barrier 34.6 ± 0.8 kcal/mol, reaction energy 6.3 ± 0.8 kcal/mol  (addition)
* C[Si](C)(C)C1=CC(OC=O)CO1, barrier 38.0 ± 0.8 kcal/mol, reaction energy 2.8 ± 0.8 kcal/mol  (addition)
* C[Si](C)(C)C1(C(=O)O)C=CCO1, barrier 50.8 ± 0.9 kcal/mol, reaction energy -2.9 ± 0.8 kcal/mol  (addition)
* C[Si](C)(C)C1(C(=O)O)CC=CO1, barrier 75.9 ± 0.9 kcal/mol, reaction energy -6.2 ± 0.8 kcal/mol  (addition)
CBC.O=CC(F)F
* CBOC(C)C(F)F, barrier 16.1 ± 0.6 kcal/mol, reaction energy -55.6 ± 0.6 kcal/mol
* CB(C)C(O)C(F)F, barrier 34.0 ± 0.6 kcal/mol, reaction energy -28.4 ± 0.6 kcal/mol  (addition)
* C.CBC(F)(F)C=O, barrier 38.3 ± 0.6 kcal/mol, reaction energy 0.7 ± 0.6 kcal/mol
* CB(C)F.O=CCF, barrier 48.0 ± 0.6 kcal/mol, reaction energy -51.8 ± 0.6 kcal/mol
* CBO[C@@H](F)[C@H](C)F, barrier 61.3 ± 0.6 kcal/mol, reaction energy -54.7 ± 0.6 kcal/mol
* CBCC=O.FCF, barrier 85.6 ± 0.6 kcal/mol, reaction energy -4.1 ± 0.6 kcal/mol
C=O.S
* OCS, barrier 37.0 ± 0.2 kcal/mol, reaction energy -16.4 ± 0.2 kcal/mol  (addition)
* O=CS.[H][H], barrier 62.6 ± 0.2 kcal/mol, reaction energy 3.3 ± 0.2 kcal/mol
C=CC(C)/C(C)=C(\C)N=C
* C=CC(C)C(=C)/C(C)=N\C, barrier 37.8 ± 0.8 kcal/mol, reaction energy -1.2 ± 0.7 kcal/mol  ([1,5] hydrogen shift)
* C=C[C@@H](C)[C@@H]1CCN=C1C, barrier 73.1 ± 0.7 kcal/mol, reaction energy -23.8 ± 0.7 kcal/mol
* C=CC/N=C(C)\C(C)=C/C, barrier 94.5 ± 0.7 kcal/mol, reaction energy -4.7 ± 0.7 kcal/mol  ([1,5] shift of a group)
Nc1ccc(-c2ccco2)cc1.P
* Nc1ccc(C2=CC(P)CO2)cc1, barrier 44.2 ± 2.2 kcal/mol, reaction energy -6.4 ± 0.9 kcal/mol  (addition)
* Nc1ccc(C2=CCC(P)O2)cc1, barrier 53.4 ± 0.9 kcal/mol, reaction energy -5.8 ± 0.9 kcal/mol  (addition)
* N[C@H]1C=C[C@@](P)(c2ccco2)C=C1, barrier 56.1 ± 1.0 kcal/mol, reaction energy 19.1 ± 0.9 kcal/mol  (addition)
C1=CCC=C1.O=C(O)c1ccco1
* O=C(O)[C@@]12C=C[C@@H](O1)[C@@H]1CC=C[C@@H]12, barrier 19.7 ± 0.5 kcal/mol, reaction energy -7.5 ± 0.5 kcal/mol  ([4+2] cycloaddition)
* O=C(O)[C@@]12OC=C[C@@H]1[C@H]1C=C[C@@H]2C1, barrier 24.5 ± 0.5 kcal/mol, reaction energy -12.0 ± 0.5 kcal/mol  ([4+2] cycloaddition)
* O=C(O)[C@@H]1OC=C[C@H]1C1C=CC=C1, barrier 39.2 ± 0.5 kcal/mol, reaction energy -3.7 ± 0.5 kcal/mol  (addition)
* O=C(O)c1occc1C1C=CCC1, barrier 43.7 ± 0.5 kcal/mol, reaction energy -21.9 ± 0.5 kcal/mol  (addition)
C=CCc1ccco1.CCO
* CCOCCCc1ccco1, barrier 55.4 ± 0.5 kcal/mol, reaction energy -17.7 ± 0.5 kcal/mol  (addition)
* C=CCC1=CC(OCC)CO1, barrier 56.9 ± 0.5 kcal/mol, reaction energy 0.1 ± 0.4 kcal/mol  (addition)
* C=CCC1(CCO)C=CCO1, barrier 69.3 ± 0.4 kcal/mol, reaction energy -2.1 ± 0.4 kcal/mol  (addition)
NC(=O)c1ccco1.NO
* N.O=C(NO)c1ccco1, barrier 52.5 ± 0.7 kcal/mol, reaction energy 0.0 ± 0.7 kcal/mol
* N/C([O-])=C1\C=CCO1.[NH2+]=O, barrier 53.6 ± 2.1 kcal/mol, reaction energy 44.8 ± 2.1 kcal/mol  (hydrogen transfer between molecules)
* NC(=O)[C@@H]1OC=C[C@H]1NO, barrier 65.0 ± 0.7 kcal/mol, reaction energy -2.6 ± 0.7 kcal/mol  (addition)
C#[N+][O-].COc1ccc(-c2ccco2)cc1
* COc1ccc([C@@]23C=NO[C@@H]2C=CO3)cc1, barrier 17.9 ± 1.1 kcal/mol, reaction energy -26.8 ± 1.1 kcal/mol  ([3+2] cycloaddition)
* COc1ccc([C@@]23OC=C[C@@H]2C=NO3)cc1, barrier 19.1 ± 1.1 kcal/mol, reaction energy -30.8 ± 1.1 kcal/mol  ([3+2] cycloaddition)
C[C@@]12CS[C@@H](OC1=S)O2
* CC1(CSC=O)SC1=O, barrier 33.1 ± 0.6 kcal/mol, reaction energy 6.4 ± 0.6 kcal/mol
* CC1(OC=O)CSC1=S, barrier 49.6 ± 0.6 kcal/mol, reaction energy 0.7 ± 0.6 kcal/mol
* CC1(C(=S)OC=S)CO1, barrier 79.2 ± 0.6 kcal/mol, reaction energy 39.3 ± 0.6 kcal/mol
CC1=C[C@@H](C)CC[Si@@H]1S
* C[C@H]1CC[Si@@H]2S[C@]2(C)C1, barrier 52.7 ± 0.6 kcal/mol, reaction energy 8.1 ± 0.6 kcal/mol
* CCC(C)/C=C(/C)[SiH]=S, barrier 54.8 ± 0.6 kcal/mol, reaction energy 20.2 ± 0.6 kcal/mol
* C/C=C\C(C)CC[SiH]=S, barrier 58.8 ± 2.1 kcal/mol, reaction energy 17.0 ± 0.7 kcal/mol